[R]C=N with phenol (addition): computed barriers against R (gas phase, electronic energies; relative to separate molecules; lowest routes found; from a machine-learned potential, ±0.7 kcal/mol)

R = allyl: C=CCC=N.Oc1ccccc1 → C=CC[C@@H](N)[C@H]1C=CC=CC1=O

barrier, reaction energy (kcal/mol)
fluoromethyl: 23.2, -3.0
allyl: 15.4, -1.6
silyl: 14.1, -3.2
hydroxy: 27.7, 6.5
chloro: 24.2, -0.7
H: 17.2, -4.6